Lowest calculated barriers found (electronic energies, gas phase; reactants and products apart; closed-shell steps only)

# C[C@@H](Cl)[C@@H](C)Cl
→ C=CC(C)Cl.Cl: barrier 243 ± 2 kJ/mol, ΔE 90 ± 2 kJ/mol  (loss of hydrogen chloride)
→ C/C=C(\C)Cl.Cl: barrier 258 ± 2 kJ/mol, ΔE 81 ± 2 kJ/mol  (loss of hydrogen chloride)
→ C[C@H]1C[C@H]1Cl.Cl: barrier 308 ± 2 kJ/mol, ΔE 126 ± 2 kJ/mol  (loss of hydrogen chloride)
→ CC(Cl)CCCl: barrier 319 ± 2 kJ/mol, ΔE 4 ± 2 kJ/mol
→ C/C=C\Cl.CCl: barrier 454 ± 9 kJ/mol, ΔE 119 ± 2 kJ/mol  (loss of chloromethane)
→ C/C(Cl)=C(\C)Cl.[H][H]: barrier 493 ± 2 kJ/mol, ΔE 158 ± 2 kJ/mol  (loss of hydrogen)

---

# C#CC#CCOC
→ C#CC=C=C.C=O: barrier 216 ± 1 kJ/mol, ΔE 46 ± 1 kJ/mol  (loss of formaldehyde)
→ C=C=C=C=COC: barrier 316 ± 1 kJ/mol, ΔE 6 ± 1 kJ/mol  ([1,5] hydrogen shift)
→ C.C#CC#CC=O: barrier 383 ± 8 kJ/mol, ΔE 5 ± 1 kJ/mol  (loss of methane)

---

# CCS[C@@](S)(NC)[C@H](C)N
→ CCS[C@@]([S-])([NH2+]C)[C@H](C)N: barrier 111 ± 3 kJ/mol, ΔE 45 ± 3 kJ/mol  ([1,3] hydrogen shift)
→ CCS.CNC(=S)C(C)N: barrier 114 ± 3 kJ/mol, ΔE -21 ± 3 kJ/mol

---

# C/N=C1\ON[C@@H](PO)O[C@H]1C
→ CNC(=O)C(C)OC(=N)PO: barrier 148 ± 9 kJ/mol, ΔE -249 ± 3 kJ/mol
→ C/N=C(\O/N=C/PO)C(C)O: barrier 243 ± 3 kJ/mol, ΔE -4 ± 3 kJ/mol

---

# CCSCN=O.NOC(P)Br
→ CCSCN1O[PH2]1C(Br)ON: barrier 95 ± 3 kJ/mol, ΔE -55 ± 3 kJ/mol  ([2+1] cycloaddition)

---

# CC(=O)C1=C(F)CN1
→ C=C(F)C(=N)C(C)=O: barrier 127 ± 2 kJ/mol, ΔE -88 ± 2 kJ/mol  (ring opening)
→ C/C([O-])=C1/[NH+]=CC1F: barrier 217 ± 2 kJ/mol, ΔE 104 ± 3 kJ/mol  ([1,2] hydrogen shift)
→ C=C(O)C1=C(F)CN1: barrier 287 ± 2 kJ/mol, ΔE 46 ± 2 kJ/mol  ([1,3] hydrogen shift)
→ CC1=C2NCC2(F)O1: barrier 292 ± 2 kJ/mol, ΔE 192 ± 2 kJ/mol  (ring closure (ring of 4))
→ C/C(O)=C1/NC=C1F: barrier 300 ± 2 kJ/mol, ΔE 50 ± 2 kJ/mol  ([1,5] hydrogen shift)

---

# CCCC(C)C#CC#CF
→ CC[C@@H]1C(=C=C=CF)[C@@H]1C: barrier 319 ± 3 kJ/mol, ΔE -1 ± 3 kJ/mol
→ CCCC1CC1=C=C=CF: barrier 321 ± 3 kJ/mol, ΔE 4 ± 3 kJ/mol
→ C[C@@H]1C=C=C=C(F)[C@@H](C)C1: barrier 419 ± 3 kJ/mol, ΔE -60 ± 3 kJ/mol

---

# C=NCC(CC)C(=N)C=C=N
→ C=NCC(CC)/C(N)=C/C#N: barrier 111 ± 3 kJ/mol, ΔE -114 ± 3 kJ/mol  ([1,5] hydrogen shift)
→ C=NC[C@@H]1CC[C@@H](C=N)C1=N: barrier 311 ± 9 kJ/mol, ΔE -80 ± 3 kJ/mol

---

# C/C(N)=C/SN.NCC(F)C=O
→ CC(=N)[C@@H](OC[C@@H](F)CN)SN: barrier 186 ± 4 kJ/mol, ΔE -24 ± 4 kJ/mol  (addition)

---

# C[C@@H]1CCC(=O)O[C@]1(N)CO
→ C[C@@H]1CC[C@]2(O)OC[C@@]1(N)O2: barrier 178 ± 3 kJ/mol, ΔE 0 ± 3 kJ/mol
→ CC(CCC(=O)O)/C(N)=C\O: barrier 183 ± 3 kJ/mol, ΔE 43 ± 3 kJ/mol
→ CC(CCC(=O)O)C(=N)CO: barrier 184 ± 3 kJ/mol, ΔE 20 ± 3 kJ/mol
→ C[C@H](CC=C=O)[C@](N)(O)CO: barrier 313 ± 3 kJ/mol, ΔE 132 ± 3 kJ/mol
→ C=C(O)OC(N)(CO)C(=C)C: barrier 381 ± 3 kJ/mol, ΔE 176 ± 3 kJ/mol
→ C=O.C[C@@H]1CCC(=O)O[C@H]1N: barrier 437 ± 3 kJ/mol, ΔE 94 ± 3 kJ/mol  (loss of formaldehyde)
→ CC1CCC(=O)OC1=N.CO: barrier 448 ± 3 kJ/mol, ΔE 81 ± 3 kJ/mol  (loss of methanol)

---

# CC(P)C(F)=C=S
→ C[C@@H]1P[C@]1(F)C=S: barrier 98 ± 9 kJ/mol, ΔE -47 ± 2 kJ/mol
→ C/C(P)=C(\F)C=S: barrier 230 ± 2 kJ/mol, ΔE -60 ± 2 kJ/mol  ([1,3] hydrogen shift)

---

# C1=C2CN2O1.CCC(O)(Cl)Br
→ Br[C@@H]1ON2C[C@H]12.CCC(=O)Cl: barrier -31 ± 3 kJ/mol, ΔE -256 ± 3 kJ/mol